Loss of methane, calculated (gas phase, electronic energies; products apart; closed-shell steps only)

barrier, reaction energy in kcal/mol
CC/C(C)=C(/C)CF | C.C=C(C)/C(C)=C/F | 79.4 ± 2.1 | 14.5 ± 0.6
C/C(N)=C(\N)C(C)CCCS | C.CC(=N)/C(N)=C\CCCS | 84.5 ± 0.8 | 13.0 ± 0.8
CC(=O)CCC(O)SN | C.NSC(O)CC=C=O | 90.5 ± 0.6 | 28.2 ± 0.6
CC(N)N(C)C1=CC1 | C.CN(C=N)C1=CC1 | 96.3 ± 2.1 | 6.6 ± 0.6
COC1=C(C)C1C(C)=N | C.COC1=C(C)C1C#N | 100.5 ± 0.7 | 5.5 ± 0.6
CCC(O)(F)CC | C.CCC1(F)CO1 | 109.9 ± 0.5 | 37.9 ± 0.5